Computed reactions, easiest found (electronic energies, gas phase; from a machine-learned potential, ±0.3 kcal/mol)

{
  "reactant": "C=C(C)[C@@H]1CC[C@H]1O",
  "reactions_kcal_mol": [
    {
      "product": "CC(C)=CCCC=O",
      "barrier": 42.0,
      "reaction_energy": -12.4
    },
    {
      "product": "C=C(C)CCCC=O",
      "barrier": 75.1,
      "reaction_energy": -11.7
    },
    {
      "product": "C=C(C)C(C=O)CC",
      "barrier": 76.7,
      "reaction_energy": -11.5
    }
  ]
}